Isomers by computed energy, kJ/mol (electronic energies, gas phase; best shapes found)

CC[C@@H]1CC(N)=C[C@H]1S  0
CCCC/C(N)=C/C=S  10 ± 3
CCCC/C(N)=C\C=S  36 ± 3
CCCCC(N)=C=CS  137 ± 3
CCCCC([NH3+])=C=C[S-]  267 ± 3

C=C1O/C(=C\N)C(C)S1  0
C#CO[C@@]1(CN)S[C@@H]1C  192 ± 3
C#CO/C(=C\N)C(C)S  194 ± 3
CC1SC[C]O/C1=C\N  207 ± 3

NPC([SiH3])(C=O)CF  0
O[C@@H]1NP[C@]1([SiH3])CF  41 ± 2
N=PC([SiH3])(CO)CF  44 ± 2

O=C1OCCCC1O  0
C=CCC(O)C(=O)O  23 ± 1
CCCOC(=O)C=O  49 ± 1
O=CCCC(O)C=O  78 ± 1
O[C@@]12OCCC[C@@H]1O2  110 ± 1
O=CCCCO[C]O  218 ± 1